Dissociation: 4 computed examples (gas phase, no zero-point energy; products in contact; closed-shell steps only; machine-learned potential)

barrier, reaction energy in kcal/mol
C#C[C@H](Br)N(C)[C@](C)(N)Cl>>C#CC(Br)N(C)C(C)=[NH2+].[Cl-]  8.2 ± 0.7  -1.8 ± 0.7
C[C@H]1C=CC[C@@]1(N)Br>>CC1C=CCC1=[NH2+].[Br-]  15.9 ± 0.6  5.0 ± 0.6
CO[C@H](C)O[C@](S)(CO)N=O>>COC(C)[O-].O=NC(=[SH+])CO  66.3 ± 2.2  58.5 ± 2.1
N=C(CC=O)OCc1cccs1>>[NH+]#CCC=O.[O-]Cc1cccs1  100.4 ± 2.2  99.8 ± 2.2